Computed reactions and barriers (gas phase, no zero-point energy; ±0.5 kcal/mol)

CC[C@@H]1[C@@H:1]([SH:2])[N:3]1N>>CCC([CH:1]=[S:2])[NH:3]N
broken C1-N3, S2-H4; formed N3-H4
Ea = 31.9 kcal/mol   reaction energy -10.5 kcal/mol

CC[C@@H]1[C@@H:1]([SH:2])[N:3]1[NH2:4]>>CCC([CH-:1][SH2+:2])[N:3]=[NH:4]
broken C1-N3, N4-H5; formed S2-H5
Ea = 44.5 kcal/mol   reaction energy 43.4 kcal/mol

C[CH2:1][C@H:2]1[C@H](S)[N:3]1N>>C/[CH:1]=[CH:2]\C(S)[NH:3]N
broken C1-H4, C2-N3; formed N3-H4
Ea = 60.6 kcal/mol   reaction energy -7.9 kcal/mol

CC[C@@H:1]1N(N)[C@H:2]1[SH:3]>>CC[CH2:1]N(N)[CH:2]=[S:3]
broken C1-C2, S3-H4; formed C1-H4
Ea = 61.0 kcal/mol   reaction energy -25.9 kcal/mol

CC[C@H:1]1[C@H](S)N1[NH2:2]>>CC[C-:1]1C(S)N1[NH3+:2]
broken C1-H3; formed N2-H3
Ea = 62.6 kcal/mol   reaction energy 60.0 kcal/mol


C=CN(C)C(/N=C\[SH:2])=[CH2:1]>>C=CN(C)/C(=N/C=[S:2])[CH3:1]
broken S2-H3; formed C1-H3
Ea = 12.3 kcal/mol   reaction energy -13.3 kcal/mol

C=C(/N=[CH:2]\S)N(C)C=[CH2:1]>>C=C1[N-][CH:2](S)[CH2:1]C=[N+]1C
formed C1-C2
Ea = 32.5 kcal/mol   reaction energy 18.4 kcal/mol